Loss of hydrogen fluoride: 10 computed examples (gas phase, no zero-point energy; products apart; closed-shell steps only; ±0.6 kcal/mol)

(barrier, reaction energy; kcal/mol)
C=C(F)[C@@H](C)[C@H](C)OC>>C=C=C(C)C(C)OC.F  73.6  +23.8
NC[C@@]1(F)[C@H](O)[C@]1(O)Cl>>F.NC/C(C=O)=C(\O)Cl  43.5  -21.1
CC(C)/N=C\F>>F.[C-]#[N+]C(C)C  49.8  +14.9
CCC(=O)OCC(F)=S>>CCC(=O)OC=C=S.F  68.5  +27.0
C/C=C(/C(=N)N)C(=O)F>>C=CC(=C=O)C(=N)N.F  56.3  +28.5
NC[C@@]1(F)[C@H](O)[C@]1(O)Cl>>F.N/C=C1\[C@H](O)[C@]1(O)Cl  74.8  +16.6
CC/C(F)=C(\CF)NC>>C=C(NC)/C(F)=C/C.F  60.7  +5.6
FC/C=C/CS>>C=C/C=C\S.F  74.9  +7.6
CCCCC(C)=C(F)F>>CCCC1C(C)=C1F.F  111.8  +50.1
CC/C(F)=C(\CO)C(C)CO>>CC=C=C(CO)C(C)CO.F  71.7  +23.6